Isomers by computed energy, eV (gas phase, no zero-point energy; best shapes found; ±0.02 eV)

isomer,energy
CC1CCCN[SiH2]1,0.00
C=CCC(C)[SiH2]N,0.50
C=N[SiH2]C(C)CC,0.90
C=CCCCN[SiH3],1.19
CCCC(C)[SiH]=N,1.26
CC([SiH3])CCC=N,1.48
CCCCCN=[SiH2],1.97

---

isomer,energy
CC1N=C(OCF)CN1,0.00
C/C=N/CC(=N)OCF,0.31
C/C=N\CC(=N)OCF,0.42
C/C=N/C(C=N)OCF,0.86
C=NC(C)/N=C/OCF,0.86
CC1N=C(OCF)[CH-][NH2+]1,1.81

---

isomer,energy
CC(S)c1c[nH]cn1,0.00
CC(S)C1=NCN=C1,0.64
C[C@@H](S)C1=N[C@H]2N[C@@H]12,3.08
C[C@@H](S)[C@@]12C=N[C@@H]1N2,3.21

---

isomer,energy
O=C1CCC(O)N1,0.00
NC1CCC(=O)O1,0.06
NC(=O)CCC=O,0.25
NC(=O)C/C=C\O,0.47
N=C1CCC(O)O1,0.59
NC(=O)C/C=C/O,0.71
N=C(O)CCC=O,0.79
NC1(O)CC=CO1,1.04
NC1=CCC(O)O1,1.07
N/C(O)=C/CC=O,1.22
N[C@@]1(O)C[C@H]1C=O,1.72